Ring closure (ring of 6), calculated reaction energy (gas phase, no zero-point energy; closed-shell steps only)

reaction energy in kJ/mol
- C=N/C=N\C(N)CC → CCC1[N-]C=NC[NH2+]1: 55 ± 2
- O=C(O)CC1C[CH+]CCC1 → [OH+]=C1C[C@@H]2CCC[C@H](C2)O1: 105 ± 2
- C=C/C=C(/C)C#CC → CC1=C=C(C)CC=C1: 55 ± 1
- C=C(C)C(=C=N)C#C/N=N/C → C=C(C)C1=C=C=NN(C)C1=N: 47 ± 3
- C=C(C)C#C/C=N/C → CC1=C=C=CN(C)C1: 176 ± 2